Computed reactions, easiest found (gas phase, electronic energies; products apart, ions in contact; closed-shell steps only; machine-learned potential)

Start: C=C[C@]1(CF)NNC[C@H]1Cl
  C/C=C(/CF)C(Cl)CN=N   barrier 205 ± 3 kJ/mol   energy change +33 ± 3 kJ/mol
  C[C@@H]1N2NC[C@@H](Cl)[C@]12CF   barrier 282 ± 9 kJ/mol   energy change +40 ± 3 kJ/mol
  C/C=C(/CF)NN/C=C\Cl   barrier 312 ± 3 kJ/mol   energy change +45 ± 3 kJ/mol
  C=CC1(CF)C=CN[NH2+]1.[Cl-]   barrier 315 ± 3 kJ/mol   energy change +30 ± 3 kJ/mol
  C/C=C(\CF)C(Cl)CN=N   barrier 320 ± 3 kJ/mol   energy change +36 ± 3 kJ/mol
  C=C[NH+]1CC=C(CF)N1.[Cl-]   barrier 325 ± 3 kJ/mol   energy change +43 ± 3 kJ/mol
  C=CN/N=C(\C=C)CF.Cl   barrier 427 ± 3 kJ/mol   energy change +79 ± 3 kJ/mol

Start: CC(C)[Si](C)(Br)C[SiH3]
  CC(C)[SiH](C)C[SiH2]Br   barrier 239 ± 2 kJ/mol   energy change +17 ± 2 kJ/mol
  C=[SiH2].CC(C)[SiH](C)Br   barrier 276 ± 2 kJ/mol   energy change +237 ± 2 kJ/mol
  Br.CC(C)/[Si](C)=C/[SiH3]   barrier 302 ± 2 kJ/mol   energy change +317 ± 2 kJ/mol
  Br.CC(C)/[Si](C)=C\[SiH3]   barrier 309 ± 2 kJ/mol   energy change +315 ± 2 kJ/mol
  C[SiH2]C[SiH](Br)C(C)C   barrier 315 ± 2 kJ/mol   energy change +7 ± 2 kJ/mol
  C/[Si](Br)=C\[SiH3].CCC   barrier 368 ± 2 kJ/mol   energy change +207 ± 2 kJ/mol
  CC(C[SiH3])[Si](C)(C)Br   barrier 389 ± 2 kJ/mol   energy change +17 ± 2 kJ/mol